Computed reactions, easiest found (gas phase, no zero-point energy; reactants and products apart; closed-shell steps only)

product, reaction energy, barrier (kcal/mol)

Start: C=NC1=C(N)C(=S)C1
C=NC(=C)C(N)=C=S	14.0 ± 0.6	36.0 ± 0.6  (ring opening)
C/N=C1/CC(=S)C1=N	7.6 ± 0.6	41.3 ± 0.6  ([1,5] hydrogen shift)
C=[N+]=C=C(N)C(=C)[S-]	38.6 ± 0.6	48.1 ± 0.6  (ring opening)
NC12CN=C1CC2=S	46.4 ± 0.6	66.3 ± 0.6  (ring closure (ring of 4))
C=NC1=CC(S)=C1N	44.0 ± 0.6	82.5 ± 0.6  ([1,5] hydrogen shift)

Start: CC1OCC[S+]2[BH2-]C12C
C[C@H]1BSCCO[C@@H]1C	-17.5 ± 0.6	34.7 ± 0.6
BSCCO/C(C)=C/C	3.2 ± 0.6	44.5 ± 0.7
CC1=[O+]CCS[BH2-]C1C	6.3 ± 0.6	45.5 ± 0.6
C=C1[BH2-][SH+]CCOC1C	16.2 ± 0.6	48.1 ± 0.6
C[C@H]1OCCBS[C@@H]1C	-19.8 ± 0.6	63.6 ± 0.6
C=CC1(C)[BH2-][S+]1CCO	14.7 ± 0.6	70.5 ± 0.6

Start: N=CC1NCC=C(F)S1
FC(=S)C1CNC=CN1	-5.6 ± 0.6	22.5 ± 0.6  ([3,3] sigmatropic shift)
N=C/C=N/C/C=C(/F)S	11.3 ± 0.6	30.6 ± 0.6
N[C@H]1[C@H]2NC=C[C@]1(F)S2	-8.7 ± 0.7	44.0 ± 0.6
N=C/C=N/CCC(F)=S	0.9 ± 0.6	46.9 ± 0.6

Start: C/C=C(\S)CBr.COC(=N)C=O
C/C=C(/CBr)SC(N)(C=O)OC	-6.8 ± 0.8	22.9 ± 0.8  (addition)
C=C[C@](S)(CBr)[C@@H](O)C(=N)OC	-9.9 ± 0.8	28.8 ± 0.8  (addition)
C/C=C(/CBr)SC(O)C(=N)OC	-15.5 ± 0.8	33.4 ± 0.8  (addition)
C=C[C@](S)(CBr)[C@@](N)(C=O)OC	-4.7 ± 0.8	34.2 ± 0.8  (addition)
C/C=C(/CBr)SN/C(=C\O)OC	8.5 ± 0.8	39.4 ± 2.2  (addition)

Start: NC1(O)CC=C1[SiH3]
C=C/C([SiH3])=C(/N)O	-14.8 ± 0.5	30.7 ± 0.5  (ring opening)
C=C/C([SiH3])=C(\N)O	-14.9 ± 0.5	31.0 ± 0.5  (ring opening)
N.O=C1CC=C1[SiH3]	4.5 ± 0.5	40.6 ± 0.5  (loss of ammonia)
NC(=O)C/C=C/[SiH3]	-31.1 ± 0.5	44.2 ± 0.5
N=C1CC=C1[SiH3].O	10.6 ± 0.5	54.9 ± 0.5  (loss of water)
N[C@]12CC[C@@]1([SiH3])O2	11.8 ± 0.5	74.8 ± 0.5

Start: CN(C=N)C(=S)Cl
C#N.C/N=C(/S)Cl	19.0 ± 0.5	36.8 ± 0.5  (loss of hydrogen cyanide)
C/N=C(\Cl)SC=N	10.2 ± 0.5	48.4 ± 0.5  ([1,3] shift of a group)
CN/C=N/C(=S)Cl	-1.1 ± 0.5	68.3 ± 0.5  ([1,3] shift of a group)
CS/C(Cl)=N/C=N	3.8 ± 0.5	72.2 ± 0.5  ([1,3] shift of a group)

Start: CN1CC(=N)N1.COCCS
CN(C)NC#N.COCCS	-6.8 ± 0.8	71.6 ± 0.8

Start: C=N[C@H](OC)[C@@](C)(C#N)N=C
CO/C=N\CC/N=C(/C)C#N	-11.3 ± 0.8	29.5 ± 0.8  ([3,3] sigmatropic shift)
C=NC(C)(C#N)/C=N\C.C=O	18.1 ± 0.8	57.5 ± 0.8  (loss of formaldehyde)
[CH2-][NH+]1C=NC(C)(C#N)C1OC	50.5 ± 0.8	68.6 ± 2.1
C=N[C@H](OC)[C@@]1(C)[C]NC=N1	26.3 ± 0.8	73.6 ± 0.8

Start: C/C([O-])=C/[N+](C)=O
C=[N+]([O-])/C=C(/C)O	3.5 ± 0.5	31.2 ± 0.5  ([1,5] hydrogen shift)
CC([O-])=C=[N+](C)O	25.9 ± 0.5	53.6 ± 0.5  ([1,3] hydrogen shift)
C=[N+](O)/C=C(/C)[O-]	22.3 ± 0.5	58.2 ± 0.5  ([1,3] hydrogen shift)
CO/C(C)=C\N=O	20.1 ± 0.5	64.6 ± 0.6  ([1,4] shift of a group)
CO/N=C/C(C)=O	-2.0 ± 0.5	72.4 ± 0.5  ([1,2] shift of a group)

Start: C=C(Cl)C(=C=O)C(=C)CS
C=C(Cl)C1C(=C)CSC1=O	-26.0 ± 0.7	37.5 ± 0.7
C=C1CSC(=O)/C1=C(/C)Cl	-29.3 ± 0.7	44.1 ± 2.1
C=C1CSCC(Cl)C1=C=O	-17.2 ± 0.7	61.2 ± 2.1

Start: NC1CC2=C1C2=O
N=CCC1=CC1=O	-46.5 ± 0.6	19.1 ± 0.5
C=C1C(=O)/C1=C/N	-40.2 ± 0.6	20.7 ± 0.5  (ring opening)

Start: BN1OC1(C)C.NCC(O)(F)F
CC1(C)ON1BOC(F)(F)CN.[H][H]	-16.0 ± 0.8	35.3 ± 0.9